CC(=O)O with 6 partners: lowest calculated barriers found (gas phase, electronic energies; relative to separate molecules; ±0.5 kcal/mol)

barrier and reaction energy in kcal/mol
aniline → CC(O)(O)C1C=CC=CC1=N   40   +25
methanethiol → CSC(C)(O)O   40   +4
formaldehyde oxide → CC1(O)OCOO1   0   -42
hydrogen cyanide → CC(=O)OC=N   23   -4
formonitrile oxide → CC(=O)O/C=N\O   10   -24
performic acid → CC(=O)OC(O)OO   18   +2